Computed activation energies (electronic energies, gas phase; closed-shell steps only)

{
  "reactant": "C#CC(CO)CC(C)C",
  "reactions_kj_mol": [
    {
      "product": "C=C=CCC(C)C.C=O",
      "barrier": 195,
      "error": 2,
      "type": "loss of formaldehyde"
    },
    {
      "product": "C#CC(=C)CC(C)C.O",
      "barrier": 292,
      "error": 2,
      "type": "loss of water"
    },
    {
      "product": "C=C1OCC1CC(C)C",
      "barrier": 330,
      "error": 2
    },
    {
      "product": "C#CCCC(C)C.C=O",
      "barrier": 393,
      "error": 2,
      "type": "loss of formaldehyde"
    },
    {
      "product": "C#C.CC(C)/C=C\\CO",
      "barrier": 434,
      "error": 2,
      "type": "loss of acetylene"
    }
  ]
}
{
  "reactant": "N#CCC(CO)CCc1ccccc1",
  "reactions_kj_mol": [
    {
      "product": "N=C1CC(CCc2ccccc2)CO1",
      "barrier": 271,
      "error": 4
    },
    {
      "product": "C=C=N.OC/C=C/Cc1ccccc1",
      "barrier": 311,
      "error": 4
    },
    {
      "product": "C=O.N#CCCCCc1ccccc1",
      "barrier": 407,
      "error": 4,
      "type": "loss of formaldehyde"
    }
  ]
}
{
  "reactant": "COCC(CO)C[Si](C)(C)C",
  "reactions_kj_mol": [
    {
      "product": "C.COCC1CO[Si](C)(C)C1",
      "barrier": 237,
      "error": 3,
      "type": "loss of methane"
    },
    {
      "product": "C=O.CC(CO)C[Si](C)(C)C",
      "barrier": 377,
      "error": 3,
      "type": "loss of formaldehyde"
    },
    {
      "product": "C.C[Si](C)(C)CC(C=O)CO",
      "barrier": 384,
      "error": 9,
      "type": "loss of methane"
    },
    {
      "product": "C=O.COCCC[Si](C)(C)C",
      "barrier": 393,
      "error": 3,
      "type": "loss of formaldehyde"
    },
    {
      "product": "C=[Si](C)C.COCC(C)CO",
      "barrier": 412,
      "error": 3
    }
  ]
}
{
  "reactant": "N#CCC(CO)Cc1ccc(C#N)cc1",
  "reactions_kj_mol": [
    {
      "product": "C=C(CC#N)Cc1ccc(C#N)cc1.O",
      "barrier": 305,
      "error": 4,
      "type": "loss of water"
    },
    {
      "product": "C=C=N.N#Cc1ccc(/C=C\\CO)cc1",
      "barrier": 314,
      "error": 5
    }
  ]
}
{
  "reactant": "CC#CC(CO)CC#N",
  "reactions_kj_mol": [
    {
      "product": "C=O.CC=C=CCC#N",
      "barrier": 207,
      "error": 3,
      "type": "loss of formaldehyde"
    },
    {
      "product": "C=C=NC(C)=C=CCO",
      "barrier": 230,
      "error": 3,
      "type": "[3,3] sigmatropic shift"
    },
    {
      "product": "CC#CC1COC(=N)C1",
      "barrier": 269,
      "error": 3
    },
    {
      "product": "CC1=CC(CC#N)CO1",
      "barrier": 324,
      "error": 3
    },
    {
      "product": "C/C=C1/OCC1CC#N",
      "barrier": 336,
      "error": 3
    },
    {
      "product": "C=O.CC#CCCC#N",
      "barrier": 399,
      "error": 3,
      "type": "loss of formaldehyde"
    },
    {
      "product": "C=C/N=C(/C)C#CCO",
      "barrier": 405,
      "error": 3
    },
    {
      "product": "CC#CC(C=C=N)CO",
      "barrier": 405,
      "error": 3
    },
    {
      "product": "CC1=CC(CO)C=C=N1",
      "barrier": 439,
      "error": 9
    }
  ]
}
{
  "reactant": "COC(=O)C(CO)CC(=O)O",
  "reactions_kj_mol": [
    {
      "product": "COC(=O)C1COC(O)(O)C1",
      "barrier": 180,
      "error": 2
    },
    {
      "product": "CO[C@@]1(O)OC(=O)C[C@@H]1CO",
      "barrier": 206,
      "error": 2
    },
    {
      "product": "C=O.CO/C(O)=C\\CC(=O)O",
      "barrier": 209,
      "error": 2,
      "type": "loss of formaldehyde"
    },
    {
      "product": "CO[C@@]1(O)OC(O)=C[C@@H]1CO",
      "barrier": 240,
      "error": 2
    },
    {
      "product": "CO[C@@]1(O)OC[C@@H]1CC(=O)O",
      "barrier": 242,
      "error": 2
    },
    {
      "product": "C=C(CC(=O)O)C(=O)OC.O",
      "barrier": 260,
      "error": 2,
      "type": "loss of water"
    },
    {
      "product": "COC(=O)C(C=C(O)O)CO",
      "barrier": 311,
      "error": 2,
      "type": "[1,3] hydrogen shift"
    },
    {
      "product": "C=O.COC(=O)CCC(=O)O",
      "barrier": 417,
      "error": 2,
      "type": "loss of formaldehyde"
    }
  ]
}
{
  "reactant": "CSCC(CO)Cc1ccccc1",
  "reactions_kj_mol": [
    {
      "product": "CSC[C@@H]1CO[C@]2(C=CC=CC2)C1",
      "barrier": 300,
      "error": 4
    },
    {
      "product": "CSC[C@@H]1CO[C@H]2C=CC=C[C@@H]2C1",
      "barrier": 347,
      "error": 4
    },
    {
      "product": "C=O.CSCCCc1ccccc1",
      "barrier": 389,
      "error": 4,
      "type": "loss of formaldehyde"
    }
  ]
}
{
  "reactant": "CC(CO)B(O)O",
  "reactions_kj_mol": [
    {
      "product": "C=CC.OB(O)O",
      "barrier": 165,
      "error": 2,
      "type": "loss of propene"
    },
    {
      "product": "C=C(C)B(O)O.O",
      "barrier": 286,
      "error": 2,
      "type": "loss of water"
    },
    {
      "product": "CCCO.O=BO",
      "barrier": 312,
      "error": 2
    },
    {
      "product": "C=O.CCB(O)O",
      "barrier": 371,
      "error": 2,
      "type": "loss of formaldehyde"
    },
    {
      "product": "CC(O)CB(O)O",
      "barrier": 415,
      "error": 2
    }
  ]
}